Substituent effects on [R]C=CSCC=C, calculated (electronic energies, gas phase; products apart; closed-shell steps only; lowest routes found)

R = methylsulfonyl: C=CCS/C=C/S(C)(=O)=O → C=C=C.CS(=O)(=O)CC=S

barrier, reaction energy (eV)
formyl: 2.82 ± 0.03, 1.76 ± 0.02
trifluoromethyl: 2.64 ± 0.03, 1.48 ± 0.03
difluoromethyl: 2.62 ± 0.03, 1.47 ± 0.03
acetamido: 2.75 ± 0.03, 1.54 ± 0.03
carbamoyl: 2.75 ± 0.03, 1.60 ± 0.03
mercapto: 2.63 ± 0.02, 1.45 ± 0.02
vinyl: 2.78 ± 0.03, 1.68 ± 0.02
4-pyridyl: 2.65 ± 0.04, 1.61 ± 0.04
methoxymethyl: 2.67 ± 0.03, 1.40 ± 0.03
chloromethyl: 2.63 ± 0.02, 1.49 ± 0.02
ethynyl: 2.69 ± 0.02, 1.64 ± 0.02
methyl: 2.61 ± 0.02, 1.45 ± 0.02
dimethylamino: 2.83 ± 0.03, 1.73 ± 0.03
H: 2.58 ± 0.02, 1.37 ± 0.02
4-chlorophenyl: 2.76 ± 0.04, 1.61 ± 0.04
benzyl: 2.66 ± 0.04, 1.48 ± 0.04
methylsulfonyl: 2.64 ± 0.03, 1.51 ± 0.03
dimethylphosphino: 2.69 ± 0.03, 1.46 ± 0.03
methylthio: 2.65 ± 0.02, 1.45 ± 0.02
cyano: 2.72 ± 0.02, 1.67 ± 0.02
hydroxymethyl: 2.61 ± 0.02, 1.34 ± 0.02
2-hydroxyethyl: 2.64 ± 0.03, 1.47 ± 0.03